Loss of hydrogen fluoride: 6 computed examples (gas phase, electronic energies; closed-shell steps only; machine-learned potential, ±0.6 kcal/mol)

barrier in kcal/mol
C=C[C@](N)(O)[C@](C)(F)CC | C=CC(N)(O)/C(C)=C/C.F | 56.3
C[C@H](O)C[C@H](C)F | C=CCC(C)O.F | 56.8
CN(C=O)C(F)(CN)NN | CN(C=O)/C(CN)=N\N.F | 35.9
N[C@]1(F)N[C@@H]2O[C@@H]21 | F.NC1=N[C@@H]2O[C@H]12 | 41.9
C/N=C(/CN)C(C)F | C=N/C(=C/C)CN.F | 69.0
N[C@H](F)C[C@@H](O)O/N=C\O | F.N/C=C/C(O)O/N=C\O | 47.9